Partners for C=C/C=C/C(F)(F)F: lowest calculated barriers found (electronic energies, gas phase; relative to separate molecules; ±0.7 kcal/mol)

- methylborane → CBCC/C=C/C(F)(F)F (barrier -2.1 kcal/mol, reaction energy -30.7 kcal/mol)
- methyl vinyl ether → CO[C@@H]1CCC=C[C@@H]1C(F)(F)F (barrier 22.2 kcal/mol, reaction energy -39.9 kcal/mol)
- pyridine → C=C[C@@H]1[C@@H](C(F)(F)F)[C@H]2C=C[C@@H]1N=C2 (barrier 31.4 kcal/mol, reaction energy -2.1 kcal/mol)
- formic acid → CC(/C=C/C(F)(F)F)OC=O (barrier 37.6 kcal/mol, reaction energy -13.6 kcal/mol)
- hydrogen fluoride → C=CC(F)CC(F)(F)F (barrier 49.3 kcal/mol, reaction energy -10.4 kcal/mol)
- water → OC/C=C\CC(F)(F)F (barrier 52.0 kcal/mol, reaction energy -8.8 kcal/mol)